Calculated reactions, lowest barriers found (gas phase, electronic energies; closed-shell steps only)

Start: CC#CC1C=CCOO1

| product | barrier (kcal/mol) | reaction energy (kcal/mol) | kind |
|---|---|---|---|
| CC#CC(O)/C=C\C=O | 46 ± 2 | -54 ± 1 |  |
| CC#CC(=O)/C=C\CO | 51 ± 1 | -59 ± 1 |  |
| CC#CC(=O)C/C=C\O | 58 ± 1 | -64 ± 1 |  |
| C/C=C1/[C@@H]2C=COO[C@H]12 | 59 ± 1 | 7 ± 1 |  |